Computed reactions, easiest found (gas phase, electronic energies; reactants and products apart)

reaction, barrier, reaction energy (kJ/mol)
CC(C)=NC(O)C=O>>CC(C)=N.O=CC=O,170 ± 2,73 ± 2
CC(C)=NC(O)C=O>>C=C(C)N1[C@@H](O)[C@@H]1O,199 ± 2,107 ± 2
CC(C)=NC(O)C=O>>C=C(C)/N=C/O.C=O,263 ± 2,88 ± 2
CC(C)=NC(O)C=O>>CC(C)=NC=O.[C-]#[O+].[H][H],281 ± 3,83 ± 2
CC(C)=NC(O)C=O>>CC1=N[C@@H](O)[C@H](O)C1,333 ± 2,-49 ± 2
C1=NC2PN2C1.CC1=CC1SN>>C[C@@]1(P2[C@@H]3N=CCN32)C[C@H]1SN,114 ± 4,-221 ± 4
C1=NC2PN2C1.CC1=CC1SN>>CC1=C[C@@H]1SN[C@H]1CN2P[C@H]2N1,201 ± 4,-48 ± 4
N#C[C@@H](F)[C@@]1(P)C=CC1>>C=C/C=C(/P)C(F)C#N,150 ± 3,-37 ± 3
N#C[C@@H](F)[C@@]1(P)C=CC1>>C=C/C=C(\P)C(F)C#N,163 ± 3,-42 ± 3
N#C[C@@H](F)[C@@]1(P)C=CC1>>FC=C=NC1C=C(P)C1,243 ± 3,146 ± 3
N#C[C@@H](F)[C@@]1(P)C=CC1>>N#C[C@@H](F)[C@]12CC[C@H]1P2,254 ± 9,-26 ± 3
N#C[C@@H](F)[C@@]1(P)C=CC1>>F[C@@H]1[C]NP[C@@]12C=CC2,279 ± 3,106 ± 3